Calculated relative energies of isomers, kcal/mol (gas phase, no zero-point energy; best shapes found; ±0.6 kcal/mol)

| isomer | energy |
|---|---|
| C[C@@]12S[C@@]3(F)CN1[C@]32Cl | 0.0 |
| CC(=S)C1=C(F)CN1Cl | 7.7 |
| CC1=C2N(Cl)CC2(F)S1 | 31.6 |

| isomer | energy |
|---|---|
| CSC1C=CNC=C1 | 0.0 |
| CS[C@@H]1[C@@H]2C=NC[C@@H]21 | 15.7 |
| CSC1=CC=[NH+][CH-]C1 | 24.8 |
| CS[C-]1C=C[NH2+]C=C1 | 47.8 |